Loss of acetaldehyde, calculated (electronic energies, gas phase; products apart; closed-shell steps only; from a machine-learned potential)

reaction energy, barrier in kJ/mol
C=COC(N)/C=C/SC | CC=O.CS/C=C/C=N | -5 ± 3 | 119 ± 3
C#CC/C=C/C(CC=C)OC=C | C#CC/C=C/C=C/C=C.CC=O | -15 ± 2 | 187 ± 2
C=CCC(/C=C/C(=O)OC)OC=C | C=C/C=C/C=C/C(=O)OC.CC=O | -15 ± 2 | 188 ± 2
C=CO[C@H](C)[C@@H](COC)SC | C=CC(COC)SC.CC=O | 39 ± 3 | 199 ± 3
C=COC(/C=C/P(C)C)CF | CC=O.CP(C)/C=C/C=C/F | 4 ± 3 | 200 ± 3
C=COC(/C=C/N)C(F)F | CC=O.N/C=C/C=C(F)F | 25 ± 3 | 203 ± 3
C=CC(F)(OCC)C(C)=O | C/C=C(\F)C(C)=O.CC=O | 24 ± 3 | 218 ± 3
C=COC([SiH3])/C=C/C(N)=O | CC=O.NC(=O)/C=C/C=[SiH2] | 72 ± 3 | 220 ± 9
C=COC(/C=C/C(F)F)P(C)C | CC=O.CP(C)C=C=CC(F)F | 53 ± 4 | 226 ± 4
C=COC(C#CC)/C=C/P(C)C | CC#CC=C=CP(C)C.CC=O | 44 ± 4 | 233 ± 4
C=COC(C=C)CO | C=C=CCO.CC=O | 79 ± 1 | 240 ± 1
C=COC(C=C)C1CC1 | C=C=CC1CC1.CC=O | 66 ± 2 | 242 ± 2
C=COC(/C=C/P(C)C)CF | CC=O.CP(C)C=C=CCF | 61 ± 3 | 243 ± 3
C#CCC(C=C)OC=C | C#CCC=C=C.CC=O | 77 ± 2 | 244 ± 2
C=COC(Cl)/C=C/B(O)O | CC=O.OB(O)C=C=CCl | 51 ± 3 | 247 ± 3
C=COC/C=C\Cl | C=C=CCl.CC=O | 81 ± 2 | 248 ± 2
C#CC/C=C/C(CC=C)OC=C | C#CCC=C=CCC=C.CC=O | 75 ± 2 | 248 ± 2
C=COC(/C=C/OC)CN | CC=O.COC=C=CCN | 91 ± 3 | 248 ± 3
C=COC(/C=C/[SiH3])CCl | CC=O.[SiH3]C=C=CCCl | 62 ± 3 | 248 ± 3
C=CC/C=C/COC=C | C=C=CCC=C.CC=O | 72 ± 2 | 251 ± 2
C=COC(C=C)CN | C=C=CCN.CC=O | 75 ± 2 | 251 ± 2
C=COC(/C=C/C(N)=O)CC#N | CC=O.N#CCC=C=CC(N)=O | 76 ± 4 | 258 ± 4
C=COC/C=C/C(C)(C)C | C=C=CC(C)(C)C.CC=O | 69 ± 2 | 260 ± 2
C=COC(F)/C=C\F | CC=O.FC=C=CF | 125 ± 2 | 270 ± 2
CCC(=O)C(O)C(C)=O | CC=O.CCC(=O)C=O | 108 ± 2 | 442 ± 2